Computed reactant, transition state and product (electronic energies, gas phase; ±0.5 kcal/mol)

C/N=C/C(F)OC → C=O.CN/C=C/F (loss of formaldehyde)

15
reactant, positions in Å
C -2.6 -0.3 -0.0
N -1.2 -0.2 -0.6
C -0.5 0.7 -0.1
C 0.9 0.8 -0.6
F 1.2 2.1 -0.9
O 1.8 0.5 0.5
C 2.2 -0.9 0.4
H -2.8 0.5 0.7
H -3.3 -0.2 -0.9
H -2.7 -1.3 0.4
H -0.8 1.4 0.7
H 1.1 0.2 -1.4
H 2.9 -1.0 1.3
H 2.7 -1.1 -0.5
H 1.3 -1.5 0.5

15
transition state, 58 kcal/mol above the reactant
C -1.8 -0.7 0.4
N -0.7 -0.4 -0.5
C -0.4 1.0 -0.5
C 0.8 1.3 -1.0
F 1.2 2.5 -1.0
O 1.9 0.5 0.2
C 1.6 -0.7 0.5
H -1.9 -0.2 1.3
H -2.8 -0.6 -0.2
H -1.8 -1.8 0.6
H -0.9 1.7 0.2
H 1.2 0.7 -1.9
H 1.5 -1.0 1.5
H 2.1 -1.5 -0.1
H 0.3 -0.9 -0.0

15
product, +19 kcal/mol relative to the reactant
C -2.0 -0.3 0.7
N -1.1 -0.1 -0.4
C -0.9 1.2 -0.7
C 0.3 1.7 -1.0
F 0.4 3.0 -1.4
O 1.8 -1.3 -0.0
C 2.8 -1.8 0.4
H -1.6 0.1 1.7
H -3.0 0.2 0.5
H -2.2 -1.4 0.8
H -1.8 1.9 -0.8
H 1.2 1.2 -1.0
H 3.0 -2.0 1.4
H 3.7 -2.0 -0.3
H -0.3 -0.6 -0.3

Bond lengths, start to saddle to product (Å; atoms in order): C4–O6 1.39, 1.80, 3.53; C7–H15 1.09, 1.46, 3.39; N2–H15 3.07, 1.18, 1.01


N=CPCN → C=N.NC=P

12
reactant, positions in Å
N -2.0 0.5 -0.8
C -1.4 -0.3 -0.1
P -0.0 -1.3 -0.6
C 1.3 -0.5 0.5
N 1.5 0.9 0.3
H -2.8 1.0 -0.4
H -1.8 -0.5 1.0
H 0.2 -0.6 -1.8
H 1.0 -0.7 1.5
H 2.2 -1.0 0.3
H 0.6 1.4 0.5
H 1.8 1.1 -0.6

12
transition state, 32 kcal/mol above the reactant
N -1.2 0.2 1.0
C -1.5 0.1 -0.3
P -0.5 0.9 -1.5
C 1.2 -0.6 -0.5
N 1.2 -0.4 0.8
H -1.8 -0.5 1.6
H -2.3 -0.5 -0.6
H 0.2 1.8 -0.6
H 0.7 -1.5 -0.9
H 2.0 -0.2 -1.2
H 0.0 -0.1 1.2
H 1.8 0.4 1.0

12
product, +10 kcal/mol relative to the reactant
N -1.4 -0.2 0.7
C -1.9 0.1 -0.5
P -1.4 1.1 -1.8
C 1.9 -0.5 -0.1
N 1.6 0.1 1.0
H -1.8 -0.9 1.3
H -2.9 -0.4 -0.7
H -0.2 1.5 -1.1
H 1.1 -0.9 -0.8
H 2.9 -0.7 -0.4
H -0.5 0.1 0.9
H 2.4 0.3 1.5

Changing bonds at start, saddle and product (Å; atoms numbered as listed): P3–C4 1.87, 2.45, 4.00; N5–H11 1.01, 1.30, 2.05; N1–H11 3.05, 1.25, 1.01


C[C@]1(C=N)S[C@H](F)OC1=O → C#N.CC1=C(O)OC(F)S1 (loss of hydrogen cyanide)

16
reactant, positions in Å
C -1.0 -1.0 0.9
C -0.1 0.2 0.4
C 0.6 0.8 1.6
N 1.8 0.7 2.0
S -1.0 1.4 -0.6
C -0.5 0.6 -2.1
F -1.5 -0.3 -2.5
O 0.7 -0.1 -1.9
C 0.9 -0.4 -0.6
O 1.8 -1.2 -0.3
H -0.4 -1.7 1.4
H -1.7 -0.5 1.6
H -1.6 -1.4 0.1
H -0.1 1.5 2.1
H 2.3 0.1 1.4
H -0.4 1.3 -2.9

16
transition state, 42 kcal/mol above the reactant
C -1.1 -0.9 1.3
C -0.4 -0.1 0.2
C 1.0 0.9 1.4
N 2.0 0.4 1.6
S -1.4 1.1 -0.7
C -0.5 0.8 -2.2
F -1.1 -0.1 -3.0
O 0.7 0.1 -1.8
C 0.6 -0.5 -0.6
O 1.6 -1.2 -0.2
H -0.3 -1.6 1.7
H -1.4 -0.3 2.1
H -1.9 -1.5 0.9
H 0.3 1.8 1.7
H 2.0 -0.6 0.7
H -0.2 1.7 -2.7

16
product, +22 kcal/mol relative to the reactant
C -1.3 -1.1 1.4
C -0.8 -0.4 0.2
C 1.6 1.6 1.3
N 2.5 0.9 1.4
S -1.6 0.9 -0.6
C -0.5 0.8 -2.0
F -1.0 0.1 -3.0
O 0.7 0.2 -1.5
C 0.4 -0.6 -0.4
O 1.4 -1.4 -0.1
H -0.5 -1.8 1.7
H -1.5 -0.4 2.2
H -2.2 -1.6 1.1
H 0.7 2.2 1.1
H 2.1 -1.0 0.3
H -0.2 1.8 -2.4

Bond lengths, start to saddle to product (Å; atoms in order): C2–C3 1.52, 2.09, 3.23; N4–H15 1.02, 1.32, 2.18; O10–H15 2.15, 1.17, 0.97